Calculated reactions, lowest barriers found (gas phase, no zero-point energy; reactants and products apart; closed-shell steps only; from a machine-learned potential)

reaction, barrier, reaction energy (kcal/mol)
C#CCBC >> C=C=CBC  9 ± 1  -7 ± 1
C#CCBC >> C=C1CB1C  40 ± 1  4 ± 1
C=C(O)[C-]1C2O[S+]12.O=C1C2=C1C2 >> O=C1[C@@]23CC(O)=C4SO[C@H]4[C@@]12C3  -1 ± 1  -77 ± 1
C=C(O)[C-]1C2O[S+]12.O=C1C2=C1C2 >> O=C1[C@@H]2C[C@]12C/C([O-])=C1\[C@@H]2O[S+]12  3 ± 1  -75 ± 1
C=C(O)[C-]1C2O[S+]12.O=C1C2=C1C2 >> C=C(O)[C@@]12SO[C@@H]1OC1=C3C[C@]312  15 ± 1  -17 ± 1
CC(=O)OC(Cc1cccs1)N=O >> CC1(O)ON=C(Cc2cccs2)O1  39 ± 1  -19 ± 1
CC(=O)OC(Cc1cccs1)N=O >> CC(=O)O/C(Cc1cccs1)=N/O  67 ± 1  -13 ± 1
CC(=O)OC(Cc1cccs1)N=O >> C=C1O[C@@H](N=O)C[C@@H]2SC=C[C@H]2O1  77 ± 1  47 ± 1
CC(=O)OC(Cc1cccs1)N=O >> C[C@@H]1O[C@@H](N=O)C=C2SC=C[C@H]2O1  79 ± 1  39 ± 1
C/C(CCO)=[NH+]\[BH2-]O >> C=C/C(C)=[NH+]/[BH2-]O.O  62 ± 1  12 ± 1
C/C(CCO)=[NH+]\[BH2-]O >> C=O.CC(C)=[NH+][BH2-]O  95 ± 1  17 ± 1
C/C(CCO)=[NH+]\[BH2-]O >> C/C(=[NH+]\[BH2-]O)C(C)O  100 ± 1  -4 ± 1
CS(=O)CC(C=O)N=O >> [CH2-][S+]1CC(N=O)C(O)O1  40 ± 1  17 ± 1
CS(=O)CC(C=O)N=O >> C[S+]1[CH-]C(N=O)C(O)O1  50 ± 1  28 ± 1
CS(=O)CC(C=O)N=O >> C[S+](O)[CH-]C(C=O)N=O  51 ± 1  25 ± 1
CS(=O)CC(C=O)N=O >> [CH2-][S+](O)CC(C=O)N=O  53 ± 1  29 ± 1
CS(=O)CC(C=O)N=O >> O=C=CN=O.[CH2-][S+](C)O  95 ± 2  44 ± 1
C#CO[C@@H](O)[C@@](N)(F)OC >> C=C=O.COC(N)(F)C=O  24 ± 1  -20 ± 1
C#CO[C@@H](O)[C@@](N)(F)OC >> C#CO/C(O)=C(\N)OC.F  39 ± 1  28 ± 1
C#CO[C@@H](O)[C@@](N)(F)OC >> C#CO.COC(N)(F)C=O  48 ± 1  14 ± 1
C#CO[C@@H](O)[C@@](N)(F)OC >> C#COC(O)C(=N)F.CO  62 ± 1  20 ± 1
C/C=N/C1=N[C@@H](S)[C@@]1(C)ON >> C/C=N/C(/N=C/S)=C(\C)ON  36 ± 1  -2 ± 1
C/C=N/C1=N[C@@H](S)[C@@]1(C)ON >> C/C=N/C1=[NH+][C@@H]([S-])[C@@]1(C)ON  38 ± 1  15 ± 1
C/C=N/C1=N[C@@H](S)[C@@]1(C)ON >> C/C=N/C1=C(C)C(S)N1.N=O  52 ± 1  34 ± 1
C/C=N/C1=N[C@@H](S)[C@@]1(C)ON >> C=C(ON)C(S)N=C=NCC  65 ± 1  2 ± 1
NC(=O)CC(Br)N=O >> NC1(O)CC(Br)=NO1  33 ± 1  -7 ± 1
NC(=O)CC(Br)N=O >> N=C(O)CC(Br)N=O  47 ± 1  13 ± 1
NC(=O)CC(Br)N=O >> N/C(O)=C\C(Br)N=O  61 ± 1  20 ± 1
NC(=O)CC(Br)N=O >> NC(=O)C/C(Br)=N\O  66 ± 1  -15 ± 1
NC(=O)CC(Br)N=O >> N/C(O)=C/C(Br)N=O  70 ± 1  18 ± 1